Computed barriers for different R in [R]C1=CC(=O)OC1=O with methanethiol (addition) (electronic energies, gas phase; relative to separate molecules; lowest routes found; ±4 kJ/mol)

R = dimethylphosphino: CP(C)C1=CC(=O)OC1=O.CS → CS[C@H]1C(=O)OC(=O)[C@@H]1P(C)C

| R | barrier (kJ/mol) | reaction energy (kJ/mol) |
|---|---|---|
| methyl | 204 | -75 |
| dihydroxyboryl | 142 | -80 |
| isopropyl | 207 | -77 |
| acetyl | 120 | -93 |
| trifluoromethoxy | 195 | -74 |
| tert-butyl | 205 | -76 |
| ethyl | 211 | -75 |
| 2-furyl | 186 | -56 |
| trifluoromethyl | 147 | -102 |
| dimethylphosphino | 170 | -87 |
| methoxycarbonyl | 197 | -95 |
| silyl | 163 | -86 |